Computed reactions, easiest found (gas phase, electronic energies; reactants and products apart; closed-shell steps only)

reaction, barrier, reaction energy (kcal/mol)
CC=C=C(C)N(C)OCC >> C/C=C(OCC)/C(C)=N/C  48.2 ± 2.1  -47.9 ± 0.7
CC=C=C(C)N(C)OCC >> CCOC(C)C1=C(C)N1C  68.8 ± 2.1  4.4 ± 0.7
OC/C=C1\OCC1=C(O)O >> C=C(C(=O)O)C(=O)CCO  33.1 ± 0.4  -45.7 ± 0.4
OC/C=C1\OCC1=C(O)O >> O=C(O)C(=C=CCO)CO  54.2 ± 0.4  -20.3 ± 0.4
C[C@H](S)[C@@H](C)[SiH2]N >> CCC(C)S[SiH2]N  66.5 ± 0.5  -18.9 ± 0.5
C[C@H](S)[C@@H](C)[SiH2]N >> C=CC(C)[SiH2]N.S  68.0 ± 0.5  20.0 ± 0.5
C[C@H](S)[C@@H](C)[SiH2]N >> C.CC(C=S)[SiH2]N  85.7 ± 2.1  15.1 ± 0.5
C[C@H](S)[C@@H](C)[SiH2]N >> CCC(C)S.N=[SiH2]  88.5 ± 0.5  49.1 ± 0.5
CCOCCC(C)F >> C/C=C/COCC.F  61.1 ± 0.6  15.8 ± 0.6
CCOCCC(C)F >> C=CCCOCC.F  62.9 ± 0.6  17.2 ± 0.6
CCOCCC(C)F >> C=CC(C)F.CCO  71.2 ± 0.6  18.0 ± 0.6
CCOCCC(C)F >> C=C.CC(F)CCO  71.4 ± 0.6  18.1 ± 0.6
CCOCCC(C)F >> CC=O.CCC(C)F  89.2 ± 2.1  2.9 ± 0.6
CCOCCC(C)F >> C=C(C)F.C=O.CC  98.5 ± 0.6  33.8 ± 0.6
C=C1[SiH2]CC(=O)C1=C >> C=C1[Si@@H]2CC(=O)[C@]12C  65.8 ± 0.6  32.5 ± 0.6
C=C1[SiH2]CC(=O)C1=C >> C=C1C(=O)C[SiH]=C1C  81.9 ± 2.1  14.7 ± 0.6
C=NO/C(=N\C)OC=O >> C=NOC(=O)N(C)C=O  19.5 ± 0.6  -27.9 ± 0.6
C=NO/C(=N\C)OC=O >> C#N.CNC(=O)OC=O  26.4 ± 0.7  -53.0 ± 0.6
C=NO/C(=N\C)OC=O >> C=NOC=O.CN=C=O  42.5 ± 0.6  -6.8 ± 0.6
C=NO/C(=N\C)OC=O >> C=NC1(OC=O)ON1C  48.3 ± 0.6  11.5 ± 0.6
C=CC1=NNC1.CC(=O)P1NO1 >> CC(=O)P([O-])[NH+]1CC1C1=NNC1  16.0 ± 0.9  -47.8 ± 0.8
CSC(C)C(C)(O)O >> CSC(C)C(C)=O.O  44.3 ± 0.6  8.7 ± 0.6
CSC(C)C(C)(O)O >> C=C(O)C(C)SC.O  70.4 ± 0.6  19.2 ± 0.6
CSC(C)C(C)(O)O >> CS/C(C)=C(\C)O.O  70.4 ± 0.6  19.4 ± 0.6
CSC(C)C(C)(O)O >> CC(=O)O.CCSC  79.6 ± 0.6  1.5 ± 0.6
CSC(C)C(C)(O)O >> C.CSC(C)C(=O)O  84.7 ± 0.6  -0.8 ± 0.6
C/C=C1/CCS1 >> CC1CCC1=S  51.3 ± 2.0  2.5 ± 0.4
C/C=C1/CCS1 >> CC=C=CCS  82.7 ± 0.6  16.2 ± 0.4
C/C=C1/CCS1 >> CC1=CCCS1  94.0 ± 0.4  -16.9 ± 0.4
C1=[S+][SiH-]O1.COCCC1=NNO1 >> COCCC1=NN[SiH](SC=O)O1  3.5 ± 0.8  -130.5 ± 0.8
O=C1SC(F)C12ONO2 >> [NH-]OC(=O)C(F)[S+]=C=O  29.4 ± 2.1  -1.1 ± 2.1
O=C1SC(F)C12ONO2 >> N=O.O=C1SC(F)C1=O  30.1 ± 2.1  -20.7 ± 0.6
CCC(=O)/C(C)=C/F >> C/C=C(O)/C(C)=C/F  71.1 ± 0.6  10.3 ± 0.6
CCC(=O)/C(C)=C/F >> C=C.CC(=C=O)CF  73.9 ± 0.6  35.8 ± 0.6